CC(Br)CC#N with 6 partners: lowest calculated barriers found (gas phase, electronic energies; relative to separate molecules; closed-shell steps only; from a machine-learned potential, ±2 kJ/mol)

barrier and reaction energy in kJ/mol
acetic acid → CC(=O)OC(=N)CC(C)Br   91   -5
hydrogen chloride → CC(Br)CC(=N)Cl   147   -18
methanethiol → CSC(=N)CC(C)Br   200   -45
hydroxylamine → CC(Br)CC(=N)ON   209   -47
ethanol → CCOC(=N)CC(C)Br   213   -56
hydrazine → CC(Br)CC(=N)NN   225   -68